Calculated reactions, lowest barriers found (electronic energies, gas phase; reactants and products apart; closed-shell steps only; from a machine-learned potential, ±2 kJ/mol)

C[C@@]12C=NOB[C@H]1C2

| product | barrier (kJ/mol) | reaction energy (kJ/mol) | kind |
|---|---|---|---|
| CC1C=NOB=CC1 | 149 | -15 |  |
| C=C1C=NOBCC1 | 166 | -140 |  |

O=C1CC/C1=C/F

| product | barrier (kJ/mol) | reaction energy (kJ/mol) | kind |
|---|---|---|---|
| O=C=CC/C=C/F | 328 | 5 |  |
| C=CC(=C=O)CF | 339 | -9 |  |
| OC1=CC/C1=C/F | 348 | 51 |  |

N#C[C]OC#N.O[C@@]1(Cl)C[C@H]1F

| product | barrier (kJ/mol) | reaction energy (kJ/mol) | kind |
|---|---|---|---|
| N#C[C]O[C@@]1(Cl)C[C@H]1F.N=C=O | 52 | -158 |  |
| N#CO[C@@]1(C#N)[C@H](F)C[C@@]1(O)Cl | 55 | -394 |  |